Easiest reactions found, calculated (gas phase, no zero-point energy; products apart; closed-shell steps only; from a machine-learned potential)

**CC(CS)SC1CC1**
1. CC(S)CSC1CC1; Ea = 61.7 ± 0.7 kcal/mol, reaction energy -0.4 ± 0.6 kcal/mol
2. C=CCSC(C)CS; Ea = 69.5 ± 2.1 kcal/mol, reaction energy -4.6 ± 0.6 kcal/mol
3. C=C(C)SC(C)CS; Ea = 72.3 ± 2.1 kcal/mol, reaction energy -8.4 ± 0.6 kcal/mol
4. C=CCS.SC1CC1; Ea = 73.0 ± 0.6 kcal/mol, reaction energy 25.4 ± 0.6 kcal/mol
5. C=C(C)SC1CC1.S; Ea = 73.3 ± 0.6 kcal/mol, reaction energy 19.3 ± 0.6 kcal/mol
6. C/C=C/S.SC1CC1; Ea = 74.5 ± 0.6 kcal/mol, reaction energy 23.4 ± 0.6 kcal/mol
7. CC1CSCCCS1; Ea = 78.2 ± 0.6 kcal/mol, reaction energy -21.8 ± 0.6 kcal/mol